Isomers by computed energy, kcal/mol (gas phase, electronic energies; best shapes found; from a machine-learned potential, ±0.6 kcal/mol)

isomer,energy
Nc1ccc([C@@H]2CC[C@H]([N+](=O)[O-])C2=O)cc1,0.0
Nc1ccc([C@@H]2CC[C@H](ON=O)C2=O)cc1,2.2
Nc1ccc(C2CCC=[N+]([O-])OC2=O)cc1,12.3

isomer,energy
CS/C=C(/C)C(C)O,0.0
C/C=C(/C)C(O)SC,1.3
CSC[C@@]1(C)O[C@H]1C,9.0
C=[S+][CH-][C@@H](C)[C@@H](C)O,34.5
CS[C][C@@H](C)[C@@H](C)O,43.4